Calculated reaction path (electronic energies, gas phase; from a machine-learned potential, ±0.6 kcal/mol)

C=C(C)/C(=C/F)C(C)(C)O → CC1=C(C(C)(C)O)C(F)C1 (ring closure (ring of 4))

Start (Å)
C 1.123 1.067 2.184
C 1.005 0.137 1.232
C 1.547 -1.253 1.396
C 0.390 0.481 -0.076
C 1.023 1.399 -0.801
F 0.589 1.799 -2.016
C -0.876 -0.217 -0.558
C -0.589 -1.070 -1.790
C -1.974 0.803 -0.838
O -1.298 -1.060 0.516
H 0.722 2.061 2.051
H 1.611 0.838 3.123
H 0.754 -1.989 1.286
H 2.011 -1.373 2.372
H 2.297 -1.455 0.628
H 1.934 1.896 -0.505
H 0.156 -1.827 -1.553
H -1.504 -1.571 -2.113
H -0.223 -0.456 -2.610
H -1.693 1.478 -1.641
H -2.178 1.381 0.061
H -2.887 0.281 -1.134
H -2.167 -1.398 0.287

Saddle point (Å), 33.5 kcal/mol above the start
C 2.568 -0.239 0.260
C 1.264 -0.601 0.691
C 0.982 -1.617 1.750
C 0.406 0.031 -0.194
C 1.228 0.188 -1.331
F 1.053 1.245 -2.171
C -1.036 0.442 -0.053
C -1.906 -0.325 -1.043
C -1.203 1.946 -0.241
O -1.400 0.088 1.283
H 3.406 -0.926 0.368
H 2.836 0.804 0.207
H 1.696 -2.437 1.658
H 1.109 -1.188 2.744
H -0.028 -2.007 1.677
H 1.638 -0.646 -1.877
H -1.819 -1.394 -0.862
H -1.598 -0.114 -2.068
H -2.953 -0.033 -0.934
H -0.579 2.484 0.471
H -0.932 2.250 -1.249
H -2.247 2.219 -0.068
H -2.290 0.415 1.433

Product (Å), -0.8 kcal/mol from the start
C 2.427 -0.231 -0.108
C 1.235 -0.465 0.805
C 1.182 -1.072 2.158
C 0.338 0.020 -0.075
C 1.374 0.220 -1.147
F 1.531 1.523 -1.608
C -1.137 0.241 -0.111
C -1.754 -0.543 -1.266
C -1.436 1.730 -0.255
O -1.649 -0.242 1.132
H 3.024 -1.104 -0.378
H 3.082 0.585 0.193
H 1.579 -2.088 2.129
H 1.810 -0.504 2.848
H 0.165 -1.098 2.535
H 1.288 -0.416 -2.028
H -1.556 -1.606 -1.145
H -1.348 -0.210 -2.221
H -2.834 -0.386 -1.285
H -1.041 2.269 0.603
H -0.979 2.130 -1.158
H -2.515 1.891 -0.310
H -2.590 -0.054 1.147

Changing bonds at start, saddle and product (Å; atoms numbered as listed): C1–C5 3.01, 2.12, 1.55


O=C(O)CBC1CO1 → C=C=O.OBC1CO1 (loss of ketene)

Start (Å)
B 0.558 -0.097 -0.272
C 0.366 -0.137 1.288
C 0.539 1.258 -1.002
C -0.407 1.335 -2.154
O 0.977 1.304 -2.380
C -0.058 -1.473 1.800
O 0.658 -2.316 2.268
O -1.388 -1.662 1.635
H 0.688 -1.092 -0.910
H -0.333 0.637 1.608
H 1.343 0.094 1.722
H 0.693 2.197 -0.482
H -0.947 0.449 -2.463
H -0.898 2.284 -2.332
H -1.572 -2.556 1.952

Saddle point (Å), 16.8 kcal/mol above the start
B 0.080 -0.333 0.071
C 1.177 -0.034 1.339
C -0.310 0.974 -0.733
C -0.760 0.903 -2.130
O 0.563 1.330 -1.837
C 0.685 -1.177 2.013
O 0.692 -2.197 2.525
O -0.990 -0.756 1.089
H 0.436 -1.255 -0.619
H 0.790 0.865 1.815
H 2.259 -0.050 1.262
H -0.648 1.853 -0.185
H -0.832 -0.066 -2.609
H -1.412 1.675 -2.521
H -1.511 -1.507 0.798

Product (Å), 1.1 kcal/mol from the start
B -0.848 -0.555 -0.041
C 1.796 0.133 1.505
C -0.814 0.847 -0.717
C -0.556 0.925 -2.170
O 0.484 1.223 -1.261
C 1.452 -1.062 1.920
O 1.124 -2.116 2.284
O -1.744 -0.785 0.944
H -0.117 -1.418 -0.432
H 1.936 0.913 2.233
H 1.908 0.318 0.448
H -1.346 1.687 -0.284
H -0.422 0.012 -2.735
H -0.946 1.773 -2.717
H -1.688 -1.674 1.299

Bond lengths, start to saddle to product (Å; atoms in order): B1–C2 1.57, 1.70, 3.14; C6–O8 1.35, 1.96, 3.35; B1–O8 3.14, 1.54, 1.35